Computed reactions, easiest found (gas phase, electronic energies; relative to separate molecules; products apart, ions in contact; from a machine-learned potential)

reaction, reaction energy, barrier (kcal/mol)
CCN[C@@H](C[C@@H](N)Cl)C(C)=N -> CCNC(CC=[NH2+])C(C)=N.[Cl-] | 8.5 ± 0.8 | 22.2 ± 0.8
CCN[C@@H](C[C@@H](N)Cl)C(C)=N -> C/C(N)=C/CC(N)Cl.CC=N | 13.9 ± 0.8 | 62.7 ± 0.8
CCN[C@@H](C[C@@H](N)Cl)C(C)=N -> C.CCN[C@H]1C[C@H](Cl)NC1=N | 0.1 ± 0.8 | 94.5 ± 0.8
CCN[C@@H](C[C@@H](N)Cl)C(C)=N -> C/C=N/[C@H](C[C@@H](N)Cl)NCC | 5.9 ± 0.8 | 101.6 ± 2.2
CCN[C@@H](C[C@@H](N)Cl)C(C)=N -> C.CCN[C@H](C#N)C[C@@H](N)Cl | 6.4 ± 0.8 | 106.7 ± 0.8
CCN[C@@H](C[C@@H](N)Cl)C(C)=N -> C.C=N[C@@H](C[C@@H](N)Cl)C(C)=N | 18.7 ± 0.8 | 107.6 ± 0.8
F[C@@H]1ON2CC=CO[C@H]12 -> C1=COC=NC1.O=CF | -45.9 ± 0.6 | 35.6 ± 2.2
F[C@@H]1ON2CC=CO[C@H]12 -> C=CC=O.FC1C=NO1 | 21.2 ± 0.6 | 39.8 ± 0.6
F[C@@H]1ON2CC=CO[C@H]12 -> O[C@@H](F)[C@@H]1N=CC=CO1 | -54.0 ± 0.6 | 46.6 ± 0.7
C=C/C=C1/CO1.C=NC=O -> O=CN1CCC=CC12CO2 | -59.5 ± 0.7 | 14.3 ± 0.7
C=C/C=C1/CO1.C=NC=O -> C=C/C(C/N=C\O)=C1/CO1 | -20.9 ± 0.7 | 26.9 ± 0.7
C=C/C=C1/CO1.C=NC=O -> C=CCC1(CN=C=O)CO1 | -50.3 ± 0.7 | 30.7 ± 0.7
CCCC1C=N1.F/C(Cl)=C(/S)Cl -> CCC[C@@H]1CN1[C@](F)(Cl)C(=S)Cl | -39.5 ± 0.8 | 22.1 ± 0.8
CCCC1C=N1.F/C(Cl)=C(/S)Cl -> CCCC1=CN1[C@@](S)(Cl)[C@H](F)Cl | -2.2 ± 0.9 | 42.8 ± 0.8
O=C(O)C1=CCCN=N1 -> C=C/C(=N\N=C)C(=O)O | 11.4 ± 0.6 | 39.5 ± 0.6
O=C(O)C1=CCCN=N1 -> O=C(O)C1=NN=CCC1 | -7.5 ± 0.6 | 41.0 ± 0.7
O=C(O)C1=CCCN=N1 -> O=C(O)C1=NNCC=C1 | -10.6 ± 0.6 | 42.5 ± 0.6
O=C(O)C1=CCCN=N1 -> O=C(O)C1=CCC=[NH+][N-]1 | 5.1 ± 0.6 | 57.6 ± 0.6
O=C(O)C1=CCCN=N1 -> O=C(O)[C@@H]1[C@H]2CC=NN21 | 6.6 ± 0.6 | 57.7 ± 0.7
O=C(O)C1=CCCN=N1 -> C/C=C\C([N+]#N)=C(\[O-])O | -0.8 ± 0.6 | 64.4 ± 0.6
O=C(O)C1=CCCN=N1 -> C1=CN=NCC1.O=C=O | -4.8 ± 0.6 | 73.0 ± 0.6
CC[C@]1(C)[C@H](C)C(=S)S[C@@H]1O -> CC[C@@](C)(C=O)[C@H](C)C(=S)S | 14.3 ± 0.8 | 52.7 ± 0.8
CC[C@]1(C)[C@H](C)C(=S)S[C@@H]1O -> CC[C@@](C)(C(O)=S)[C@H](C)C=S | 14.6 ± 0.8 | 68.8 ± 0.8
C=C=C(/N=C/CC)C(=O)CC -> C#CC(/N=C/CC)=C(\O)CC | 3.2 ± 0.8 | 41.9 ± 0.8
C=C=C(/N=C/CC)C(=O)CC -> C=C/C([N+]#CCC)=C(/[O-])CC | 5.2 ± 0.8 | 47.0 ± 0.8
C=C=C(/N=C/CC)C(=O)CC -> C=C1CCC(=O)/C1=N/CCC | -23.0 ± 0.8 | 88.2 ± 0.8
C=CC(=C)ON.N=C1CCNO1 -> C=CC(C)(NC1=CCNO1)ON | -5.6 ± 0.8 | 38.4 ± 0.8
C=CC(=C)ON.N=C1CCNO1 -> C=C(CCNC1=CCNO1)ON | -6.9 ± 0.8 | 42.4 ± 0.9
C=CC(=C)ON.N=C1CCNO1 -> C=CC(C/N=C1\CCNO1)ON | -10.8 ± 0.8 | 58.3 ± 0.8